Isomers by computed energy, kcal/mol (gas phase, no zero-point energy; best shapes found; ±0.6 kcal/mol)

| isomer | energy |
|---|---|
| CC1=CC[C@H](S)[C@H]1N | 0 |
| C[C@]12CC[C@H](S1)[C@H]2N | 3 |
| C[C@]12CC[C@H](S)[C@H]1N2 | 9 |

| isomer | energy |
|---|---|
| BSC1CBC=C1CC | 0 |
| B/C=C(/CC)C1(C)BS1 | 28 |
| B/C=C(/CC)C(=C)SB | 30 |
| B=C/C(CC)=C(\C)SB | 42 |
| B=C[C@]1(CC)C[C@H]1SB | 61 |

| isomer | energy |
|---|---|
| C/N=N/C([SiH2]C)C(=S)CSC | 0 |
| C=NNC([SiH2]C)C(=S)CSC | 2 |
| CNN1SC(CSC)=C1[SiH2]C | 13 |

| isomer | energy |
|---|---|
| COC1(C)CC=CC1 | 0 |
| C[C@]12CC[C@H]1COC2 | 1 |
| C=C/C=C(\C)COC | 15 |
| C=C/C=C(/C)COC | 16 |
| COCC1(C)C=CC1 | 26 |

| isomer | energy |
|---|---|
| CC1(O)CC=C/C1=N\C(F)(F)F | 0 |
| CC(=O)C/C=C\C=N/C(F)(F)F | 14 |
| CC(=O)[C@H]1C[C@@H]1/C=N\C(F)(F)F | 16 |
| C[C@H]1C[C@H](C=C=NC(F)(F)F)O1 | 44 |

| isomer | energy |
|---|---|
| O=C(O)C/N=C/C=C/[SiH3] | 0 |
| O=C(O)CNC=C=C[SiH3] | 18 |
| O=C(O)CN/C=C\C=[SiH2] | 19 |